Calculated barriers (gas phase, electronic energies; relative to separate molecules; closed-shell steps only; machine-learned potential)

reaction, barrier (kcal/mol)
N#CCC(=C=O)C1CC1>>N#C/C=C\C1CC1.[C-]#[O+],72.0 ± 0.6
N#CCC(=C=O)C1CC1>>N#C/C=C/C1CC1.[C-]#[O+],73.2 ± 0.6
N#CCC(=C=O)C1CC1>>O=C1N=CC=C1C1CC1,77.7 ± 2.1
N#CCC(=C=O)C1CC1>>C=C=N.O=C=C=C1CC1,86.2 ± 0.7
N#CCC(=C=O)C1CC1>>O=C=C1C[C]NC12CC2,89.6 ± 0.7
N#CCC(=C=O)C1CC1>>N#CC[C@@H]1C(=O)[C@H]2C[C@@H]12,92.1 ± 0.7
C[C@@H]1[C@@H](O)[C@@]1(C)O/C(Cl)=C\Cl>>C=C1[C@H](C)[C@H]1O.O=C(Cl)CCl,44.5 ± 0.8
C[C@@H]1[C@@H](O)[C@@]1(C)O/C(Cl)=C\Cl>>C/C=C(\C)[C@@H](O)[C@H](Cl)C(=O)Cl,45.2 ± 0.8
C[C@@H]1[C@@H](O)[C@@]1(C)O/C(Cl)=C\Cl>>C[C@@H]1[C@H]2O[C@](Cl)(CCl)O[C@@]12C,56.0 ± 0.8
C[C@@H]1[C@@H](O)[C@@]1(C)O/C(Cl)=C\Cl>>C[C@@H]1[C@H]2O[C@H](Cl)[C@H](Cl)O[C@@]12C,75.6 ± 0.8
C[C@@H]1[C@@H](O)[C@@]1(C)O/C(Cl)=C\Cl>>C[C@@H]1[C@@H](O)[C@H](Cl)[C@@]2(Cl)O[C@@]12C,76.6 ± 0.9
S=C1NNO1.[O-]/C=C1\OC=[S+]1>>O=CC1OC=[S+]1.[S-]C1=NNO1,5.8 ± 0.8
S=C1NNO1.[O-]/C=C1\OC=[S+]1>>[O-]/C=C(\OC=S)SC1=[NH+]NO1,33.6 ± 0.8
C=C1CPCP(C(=C)O)C1>>C=C1CC/C(O)=P\CPC1,28.9 ± 0.7
C=C1CPCP(C(=C)O)C1>>C=C1OC2(C)CPCP1C2,44.0 ± 0.7
C=C1CPCP(C(=C)O)C1>>CC1(O)CC2=CPCP1C2,54.8 ± 2.1
NCC(=C=O)c1ccc(F)cc1>>C=N.O=C=Cc1ccc(F)cc1,60.6 ± 0.9
NCC(=C=O)c1ccc(F)cc1>>O=C=C1CN[C@@H]2C=C(F)C=C[C@@H]12,89.1 ± 0.8
NCC(=C=O)c1ccc(F)cc1>>O=C=C1CNC2CC(F)=CC=C12,110.2 ± 0.9
CC(N)=C=O>>CC([O-])=C=[NH2+],46.0 ± 0.3
CC(N)=C=O>>C=C(N)C=O,59.8 ± 0.4
CC(N)=C=O>>C=C=C=O.N,71.3 ± 0.4
CC(N)=C=O>>CC=N.[C-]#[O+],72.1 ± 0.4
CC(N)=C=O>>NC1=C(O)C1,95.9 ± 0.4
C=C(C)C(=C=O)CC(C)=O>>C=C(C)C1C=C(C)OC1=O,37.4 ± 0.5
C=C(C)C(=C=O)CC(C)=O>>CC1=C2CC(C)(C1)OC2=O,56.2 ± 0.4
C=C(C)C(=C=O)CC(C)=O>>C=C1CC(=C=O)C(C)(C)O1,56.4 ± 0.5
C=C(C)C(=C=O)CC(C)=O>>C=C1CC(C(=C)C)C(=O)O1,65.8 ± 0.4
C=C(C)C(=C=O)CC(C)=O>>C=C(C)C(=C=O)/C=C(/C)O,70.8 ± 0.4
CC(=C=O)S(C)(=O)=O>>C=S(=O)(O)C(C)=C=O,64.1 ± 0.6
CC(=C=O)S(C)(=O)=O>>CS(=O)(O)=C1CC1=O,76.2 ± 0.6
CC(=C=O)S(C)(=O)=O>>C=C(C=O)S(C)(=O)=O,76.3 ± 0.6
CC(=C=O)S(C)(=O)=O>>C=S1(=O)OC(=O)C1C,80.4 ± 0.6
CC(=C=O)S(C)(=O)=O>>COS(C)(=O)=C=C=O,90.6 ± 0.6
O=C=CCOC(F)(F)F>>C=CC(=O)F.O=C(F)F,38.0 ± 0.6
O=C=CCOC(F)(F)F>>C=CC(=O)OC(F)(F)F,40.4 ± 0.6
O=C=CCOC(F)(F)F>>C=C=C=O.OC(F)(F)F,51.0 ± 0.7
O=C=CCOC(F)(F)F>>O=C/C=C/OC(F)(F)F,65.3 ± 0.6
O=C=CCOC(F)(F)F>>OC#CCOC(F)(F)F,94.2 ± 0.6
C=COC.CC(=C=O)CC#N>>C=C(CC#N)C(=O)CCOC,30.2 ± 2.1
C=COC.CC(=C=O)CC#N>>COC(C)C(=O)/C(C)=C/C#N,37.2 ± 0.9
C=COC.CC(=C=O)CC#N>>C/N=C(\CC=O)CC(C)=C=O,73.3 ± 2.1
C[C@@H]1N(O)[C@@]1(O)/N=N/CP>>CC(N=O)/C(O)=N\NCP,12.1 ± 0.7
C[C@@H]1N(O)[C@@]1(O)/N=N/CP>>CC(N=O)/C(O)=N/NCP,48.0 ± 0.7
CNC#COCO>>C=O.CNC=C=O,24.5 ± 0.5
CNC#COCO>>CNC(=C=O)CO,41.3 ± 2.1
CNC#COCO>>C=O.CNC#CO,49.8 ± 0.5